Isomers, calculated energies in kcal/mol (gas phase, electronic energies; best shapes found)

CC(C)/C(C=N)=C\CO  0.0
CC(C)/C(=C/N)C1CO1  13.6 ± 0.6
CC(C)C1=CNC1CO  16.7 ± 0.6

C#C[C@H]1NSC[C@@H](C)/C1=C\C  0.0
C#CC(=N)/C(=C/C)C(C)CS  0.8 ± 0.8
C=C[C@]12C(=C)[C@H]1NSC[C@H]2C  1.9 ± 0.8

CC(C=N)[SiH2]F  0.0
CC(C=[NH2+])[SiH-]F  27.4 ± 0.5
C/C(CN)=[SiH]/F  30.8 ± 0.5

COC1=NCCOCC1=N  0.0
COCC/N=C(\C#N)OC  4.3 ± 0.7
COC/C=N/C(=C=N)OC  40.6 ± 0.7
CO/C=C\N=C(/[C]N)OC  47.4 ± 0.7

CBOC(C)COC  0.0
CBOCCCOC  2.0 ± 0.6
C[BH2-][O+]1CC1COC  65.4 ± 0.6

CCC(=O)NC(C)SC  0.0
CCC(=O)NCCSC  2.4 ± 0.6
CC[C@]1(O)CS[C@H](C)N1  6.9 ± 0.6
CC/C(O)=N\C(C)SC  14.4 ± 0.6

CCCCB(C)C  0.0
CCCB(C)CC  2.1 ± 0.5
CBCCCCC  11.8 ± 0.5
CBC(C)CCC  12.5 ± 0.5

C[C@]12S[C@H]1C=C(Br)P2F  0.0
CC1=CC(Br)=P(F)=C1S  1.8 ± 0.6
CC1C=C(Br)P(F)C1=S  4.7 ± 0.6
C/C(C=S)=C/C(Br)=P/F  19.6 ± 0.6
CC1=C[C@]2(Br)P(F)[C@]12S  33.3 ± 0.6

C=[N+](C)CC  0.0
C[NH+]1CCC1  3.8 ± 0.4
C[N+]1(C)CC1  12.1 ± 0.3

O=CCCC=S  0.0
SC1CC=CO1  0.2 ± 0.4
C/C=C\OC=S  6.3 ± 0.4
O/C=C\CC=S  7.0 ± 0.4